Partners for C=CCC1CO1: lowest calculated barriers found (gas phase, electronic energies; relative to separate molecules; closed-shell steps only; machine-learned potential)

- phosphaethene → CPC/C=C/C1CO1 (barrier 76 ± 2 kJ/mol, reaction energy -129 ± 2 kJ/mol)
- hydrogen bromide → C[C@@H](Br)C[C@@H]1CO1 (barrier 123 ± 2 kJ/mol, reaction energy -99 ± 2 kJ/mol)
- acetic acid → CC(=O)O[C@@H](C)C[C@H]1CO1 (barrier 139 ± 2 kJ/mol, reaction energy -80 ± 2 kJ/mol)
- hydrogen chloride → C=CCC(O)CCl (barrier 140 ± 2 kJ/mol, reaction energy -130 ± 2 kJ/mol)
- formic acid → C[C@@H](C[C@H]1CO1)OC=O (barrier 142 ± 2 kJ/mol, reaction energy -78 ± 2 kJ/mol)
- methyl vinyl ether → CO[C@@H](C)C/C=C/[C@H]1CO1 (barrier 164 ± 2 kJ/mol, reaction energy -102 ± 2 kJ/mol)
- hydrogen fluoride → C[C@@H](F)C[C@H]1CO1 (barrier 177 ± 2 kJ/mol, reaction energy -74 ± 2 kJ/mol)
- furan → C1=CO[C@@H](C/C=C/[C@@H]2CO2)C1 (barrier 180 ± 2 kJ/mol, reaction energy -40 ± 2 kJ/mol)
- dimethylamine → C[C@@H](C[C@H]1CO1)N(C)C (barrier 185 ± 3 kJ/mol, reaction energy -87 ± 3 kJ/mol)
- hydroxylamine → C[C@@H](C[C@@H]1CO1)ON (barrier 195 ± 2 kJ/mol, reaction energy -83 ± 2 kJ/mol)
- silane → [SiH3]CCCC1CO1 (barrier 211 ± 2 kJ/mol, reaction energy -128 ± 2 kJ/mol)
- water → C=CCC(O)CO (barrier 215 ± 1 kJ/mol, reaction energy -112 ± 1 kJ/mol)
- N,N-dimethylvinylamine → C=CC[C@@H]1CO[C@@H](N(C)C)C1 (barrier 221 ± 3 kJ/mol, reaction energy -188 ± 3 kJ/mol)
- trimethylamine → C=CCC(O)[CH-][N+](C)(C)C (barrier 282 ± 3 kJ/mol, reaction energy 89 ± 3 kJ/mol)